[R]CS(=O)(=O)Cl with water (addition): computed barriers against R (gas phase, no zero-point energy; relative to separate molecules; lowest routes found; from a machine-learned potential, ±0.7 kcal/mol)

R = cyanomethyl: N#CCCS(=O)(=O)Cl.O → N#CCCS(=O)(O)(O)Cl

barrier, reaction energy (kcal/mol)
- 4-methoxyphenyl  42  +32
- tert-butyl  43  +33
- 4-pyridyl  43  +33
- methyl  43  +33
- 2-hydroxyethyl  43  +33
- phenyl  44  +33
- propargyl  45  +35
- cyanomethyl  46  +34
- 2-oxopropyl  47  +35
- dimethylphosphino  48  +36
- formyl  50  +40
- difluoromethyl  51  +32
- benzyl  52  +43